Lowest calculated barriers found (gas phase, no zero-point energy; products apart)

Reactant: FC1=CSCN1
Product: C=[NH+]/C(F)=C\[S-]
Barrier: 121 ± 2 kJ/mol
Reaction energy: 86 ± 2 kJ/mol

Reactant: FC1=CSCN1
Product: C=[S+][CH-]C(=N)F
Barrier: 221 ± 2 kJ/mol
Reaction energy: 111 ± 2 kJ/mol

Reactant: FC1=CSCN1
Product: FC1(C=S)CN1
Barrier: 231 ± 2 kJ/mol
Reaction energy: 78 ± 2 kJ/mol

Reactant: FC1=CSCN1
Product: F[C-]1CSC=[NH+]1
Barrier: 270 ± 2 kJ/mol
Reaction energy: 133 ± 2 kJ/mol

Reactant: FC1=CSCN1
Product: C=NC(F)C=S
Barrier: 306 ± 9 kJ/mol
Reaction energy: 55 ± 2 kJ/mol

Reactant: CC1=C(F)CC1(C)F
Product: C=C(F)/C(C)=C(\C)F
Barrier: 148 ± 2 kJ/mol
Reaction energy: -15 ± 2 kJ/mol

Reactant: CC1=C(F)CC1(C)F
Product: C=C1CC(F)=C1C.F
Barrier: 241 ± 2 kJ/mol
Reaction energy: 73 ± 2 kJ/mol

Reactant: CC1=C(F)CC1(C)F
Product: CC1=CC(F)=C1C.F
Barrier: 281 ± 2 kJ/mol
Reaction energy: 218 ± 2 kJ/mol

Reactant: CC1=C(F)CC1(C)F
Product: C=C(F)/C(C)=C(/C)F
Barrier: 299 ± 2 kJ/mol
Reaction energy: -9 ± 2 kJ/mol

Reactant: CC1=C(F)CC1(C)F
Product: C/C(F)=C1/CC1(C)F
Barrier: 428 ± 2 kJ/mol
Reaction energy: 67 ± 2 kJ/mol

Reactant: CN[C@@H](O)[C@H](O)OC(N)=O
Product: CNC(O)C=O.NC(=O)O
Barrier: 99 ± 3 kJ/mol
Reaction energy: 60 ± 3 kJ/mol

Reactant: CN[C@@H](O)[C@H](O)OC(N)=O
Product: CN.NC(=O)OC(O)C=O
Barrier: 158 ± 3 kJ/mol
Reaction energy: 90 ± 3 kJ/mol

Reactant: CN[C@@H](O)[C@H](O)OC(N)=O
Product: CN[C@H]1O[C@](N)(O)O[C@H]1O
Barrier: 200 ± 3 kJ/mol
Reaction energy: 60 ± 3 kJ/mol

Reactant: CN[C@@H](O)[C@H](O)OC(N)=O
Product: CN[C@@H](O)[C@H](O)OC(=N)O
Barrier: 231 ± 3 kJ/mol
Reaction energy: 94 ± 3 kJ/mol

Reactant: CBNC1=CC1
Product: C=C[C]NBC
Barrier: 128 ± 2 kJ/mol
Reaction energy: 56 ± 2 kJ/mol

Reactant: CBNC1=CC1
Product: C[BH2-][NH+]=C1C=C1
Barrier: 260 ± 2 kJ/mol
Reaction energy: 141 ± 2 kJ/mol

Reactant: CBNC1=CC1
Product: CBN=C=CC
Barrier: 322 ± 2 kJ/mol
Reaction energy: -95 ± 2 kJ/mol

Reactant: CBNC1=CC1
Product: CBN=C1CC1
Barrier: 365 ± 2 kJ/mol
Reaction energy: -26 ± 2 kJ/mol